Easiest reactions found, calculated (electronic energies, gas phase; relative to separate molecules; closed-shell steps only; machine-learned potential)

{
 "reactant": "O=C(Cl)[C@]12S[C@H]1COC2=O",
 "reactions_kcal_mol": [
  {
   "product": "O=C1OCC2/C(=C(\\[O-])Cl)[S+]12",
   "barrier": 58,
   "reaction_energy": 46,
   "error": 1,
   "type": "[1,2] shift of a group"
  },
  {
   "product": "O=CCC1(C(=O)Cl)SC1=O",
   "barrier": 65,
   "reaction_energy": 17,
   "error": 1
  },
  {
   "product": "O=C(Cl)SC1=CCOC1=O",
   "barrier": 65,
   "reaction_energy": -6,
   "error": 2
  },
  {
   "product": "O=C(Cl)C1(S)C=COC1=O",
   "barrier": 68,
   "reaction_energy": 4,
   "error": 1
  }
 ]
}

* * *

{
 "reactant": "C=CC(C)BC.N=NCCO",
 "reactions_kcal_mol": [
  {
   "product": "CB[C@H](C)[C@H](C)N/N=C/CO",
   "barrier": 31,
   "reaction_energy": -25,
   "error": 1,
   "type": "addition"
  }
 ]
}

* * *

{
 "reactant": "C=C=C(F)CC.ClN=C1CC1",
 "reactions_kcal_mol": [
  {
   "product": "C#CC(F)(CC)C1(NCl)CC1",
   "barrier": 26,
   "reaction_energy": -29,
   "error": 1,
   "type": "addition"
  },
  {
   "product": "C=CC(F)(CC)N(Cl)C1=CC1",
   "barrier": 45,
   "reaction_energy": -14,
   "error": 1,
   "type": "addition"
  }
 ]
}